Computed reactions and their energies (electronic energies, gas phase; reactants and products apart; closed-shell steps only; machine-learned potential)

F.N#Cc1ccc(CC(=O)Cl)cc1
  Cl.N#Cc1ccc(CC(=O)F)cc1   ΔE -12 ± 4 kJ/mol
  N#Cc1ccc(CC(O)(F)Cl)cc1   ΔE -18 ± 4 kJ/mol  (addition)
  N#C[C@@H]1C=CC(CC(=O)Cl)=C[C@H]1F   ΔE 104 ± 4 kJ/mol  (addition)
  N#C[C@]1(F)C=C[C@H](CC(=O)Cl)C=C1   ΔE 119 ± 4 kJ/mol  (addition)

C#C[C@@](F)(C=O)[C@@H](C)F
  C=C=C(F)C=O.C=CF   ΔE 105 ± 3 kJ/mol
  C#CC(F)(C=C)C=O.F   ΔE 71 ± 3 kJ/mol  (loss of hydrogen fluoride)
  C#C/C(F)=C\O.C=CF   ΔE 134 ± 3 kJ/mol
  CC(F)C(=C=CF)C=O   ΔE -15 ± 3 kJ/mol  ([1,3] shift of a group)
  C[C@@H](F)[C@@H]1OC=C=C1F   ΔE 110 ± 3 kJ/mol
  C[C@@H](F)C1=C=CO[C@@H]1F   ΔE 136 ± 3 kJ/mol
  C#CC(=C=O)C(C)F.F   ΔE 23 ± 3 kJ/mol  (loss of hydrogen fluoride)

NC1=CN(C=O)[SiH2]O1
  NC1=CN=CO[SiH2]O1   ΔE -12 ± 2 kJ/mol  ([1,3] shift of a group)
  N/C(=C/N=C=O)O[SiH3]   ΔE 106 ± 2 kJ/mol
  N=C=CN(C=O)[SiH2]O   ΔE 61 ± 2 kJ/mol
  N=C1CN(C=O)[SiH2]O1   ΔE -40 ± 2 kJ/mol  ([1,3] hydrogen shift)
  [CH]O[SiH2]/N=C\C(N)=O   ΔE 268 ± 2 kJ/mol
  NC1=COC=N[SiH2]O1   ΔE 66 ± 2 kJ/mol  ([1,3] shift of a group)

NCC(=O)Cl
  Cl.NC=C=O   ΔE 142 ± 1 kJ/mol  (loss of hydrogen chloride)
  Cl.O=C1CN1   ΔE 176 ± 2 kJ/mol  (loss of hydrogen chloride)
  OC1(Cl)CN1   ΔE 126 ± 1 kJ/mol
  N/C=C(/O)Cl   ΔE 74 ± 1 kJ/mol  ([1,3] hydrogen shift)

C#[N+][O-].CC(=O)NCC(=O)Cl
  CC(=O)NCC(=O)O/N=C\Cl   ΔE -131 ± 3 kJ/mol

F.O=C(Cl)CCCO
  Cl.O=C(F)CCCO   ΔE -15 ± 2 kJ/mol
  OCCCC(O)(F)Cl   ΔE -11 ± 2 kJ/mol  (addition)